Computed reactions and their energies (gas phase, no zero-point energy; reactants and products apart; closed-shell steps only; machine-learned potential)

Reactant: CCC(C)(CF)C(=S)SC
Product: C=C(CC)CF.CS[C]S
Reaction energy: 269 ± 3 kJ/mol

Reactant: CCC(C)(CF)C(=S)SC
Product: C=S.CCC(C)(C=S)CF
Reaction energy: 161 ± 3 kJ/mol


Reactant: CCc1ccccn1.c1cc[nH]c1
Product: CCC1=N[C@H]2C=C[C@@H]1[C@H]1NC=C[C@H]12
Reaction energy: 70 ± 4 kJ/mol

Reactant: CCc1ccccn1.c1cc[nH]c1
Product: C[C@H](c1ccccn1)[C@H]1C=CCN1
Reaction energy: 16 ± 4 kJ/mol

Reactant: CCc1ccccn1.c1cc[nH]c1
Product: CCc1cccc(C2C=CCN2)n1
Reaction energy: 6 ± 4 kJ/mol

Reactant: CCc1ccccn1.c1cc[nH]c1
Product: CCC1=CC[C@H]([C@H]2C=CN=C2)C=N1
Reaction energy: 112 ± 4 kJ/mol

Reactant: CCc1ccccn1.c1cc[nH]c1
Product: CCC1=CCC(n2cccc2)C=N1
Reaction energy: 55 ± 4 kJ/mol


Reactant: N#CCc1ccccn1.Nc1ccccc1
Product: N=C1C=CC=CC1C(=N)Cc1ccccn1
Reaction energy: 82 ± 5 kJ/mol


Reactant: O=C1OC1(F)Cl
Product: O=C(F)Cl.[C-]#[O+]
Reaction energy: -134 ± 2 kJ/mol


Reactant: COCC1C=C1.FC1CC=C1S
Product: COC[C@H]1C[C@H]1[C@@H]1C[C@@H](F)C1=S
Reaction energy: -229 ± 4 kJ/mol


Reactant: C[C@H](N)[C@@](N)(CN)OF
Product: C[C@H](N)O[C@](N)(F)CN
Reaction energy: -330 ± 3 kJ/mol

Reactant: C[C@H](N)[C@@](N)(CN)OF
Product: C[C@H](N)[C@](F)(CN)ON
Reaction energy: -170 ± 3 kJ/mol

Reactant: C[C@H](N)[C@@](N)(CN)OF
Product: CC(N)C(=N)CN.OF
Reaction energy: 91 ± 3 kJ/mol

Reactant: C[C@H](N)[C@@](N)(CN)OF
Product: C/C(N)=C(\N)CN.OF
Reaction energy: 101 ± 3 kJ/mol


Reactant: CC(Cl)=C=C(O)NO
Product: CC#CC(=O)NO.Cl
Reaction energy: -27 ± 2 kJ/mol

Reactant: CC(Cl)=C=C(O)NO
Product: C/C(Cl)=C/C(O)=N/O
Reaction energy: -149 ± 2 kJ/mol


Reactant: C#C/C(Br)=C\C(=C)C
Product: CC1=CC(Br)=C=CC1
Reaction energy: 28 ± 2 kJ/mol


Reactant: C=P(C)(C)C.c1ccncc1
Product: CP1(C)(C)CC2C=CC=CN21
Reaction energy: 11 ± 4 kJ/mol


Reactant: C1=CCC=C1.Nc1ccccn1
Product: N[C@]12C=C[C@H](C=N1)[C@H]1CC=C[C@H]12
Reaction energy: 10 ± 4 kJ/mol

Reactant: C1=CCC=C1.Nc1ccccn1
Product: N=C1N=CC=CC1C1CC=CC1
Reaction energy: 39 ± 4 kJ/mol

Reactant: C1=CCC=C1.Nc1ccccn1
Product: NC1=NCC=CC1C1=CC=CC1
Reaction energy: 16 ± 4 kJ/mol

Reactant: C1=CCC=C1.Nc1ccccn1
Product: NC1=NC(C2=CCC=C2)C=CC1
Reaction energy: 19 ± 4 kJ/mol


Reactant: CC1CC(P)=C1Br
Product: C=C(P)/C(Br)=C/C
Reaction energy: -16 ± 2 kJ/mol

Reactant: CC1CC(P)=C1Br
Product: C=C(P)/C(Br)=C\C
Reaction energy: -8 ± 2 kJ/mol

Reactant: CC1CC(P)=C1Br
Product: CC(Br)C1=C(P)C1
Reaction energy: 93 ± 2 kJ/mol

Reactant: CC1CC(P)=C1Br
Product: C.P=C1CC=C1Br
Reaction energy: 91 ± 2 kJ/mol


Reactant: Br.ClCc1ccccn1
Product: ClCC1(Br)C=CCC=N1
Reaction energy: 49 ± 3 kJ/mol

Reactant: Br.ClCc1ccccn1
Product: ClCC1=NCC=CC1Br
Reaction energy: 48 ± 3 kJ/mol

Reactant: Br.ClCc1ccccn1
Product: ClC[C@H]1C=C[C@H](Br)C=N1
Reaction energy: 57 ± 3 kJ/mol

Reactant: Br.ClCc1ccccn1
Product: ClCC1(Br)CC=CC=N1
Reaction energy: 48 ± 3 kJ/mol

Reactant: Br.ClCc1ccccn1
Product: ClC[C@H]1N=CC=C[C@@H]1Br
Reaction energy: 51 ± 3 kJ/mol